Loss of ammonia, calculated barrier and reaction energy (gas phase, electronic energies; products apart; closed-shell steps only; ±0.6 kcal/mol)

barrier, reaction energy in kcal/mol
C[C@@H]1[C@H](F)CS[C@@]1(C)[C@H](N)O>>C[C@@H]1[C@H](F)CS[C@@]1(C)C=O.N  40.1  11.2
C[C@@H]1ON[C@H](N)[C@]1(C)Cl>>C[C@@H]1ON=C[C@]1(C)Cl.N  55.0  4.8
CC(N=C=O)C(C)(C)N>>C=C(C)C(C)N=C=O.N  71.5  17.9
C=C1BSCCC1(C)N>>C=C1BSCCC1=C.N  74.7  15.1
N[C@@H]1COC[C@H]1[SiH3]>>N.[SiH3]C1C=COC1  75.0  12.2
CCC(C)(N)/C(O)=C\S>>C/C=C(C)/C(O)=C\S.N  80.1  17.4